Loss of hydrogen sulfide: 6 computed examples (gas phase, no zero-point energy; products apart; closed-shell steps only)

(reaction energy, barrier; kJ/mol)
OCC1=CC(NO)=NC1(F)S | OCC1=C/C(=N/O)N=C1F.S | +26 ± 3 | 237 ± 9
CO[C@H](CCS)[C@H](C)N | C=C[C@@H](OC)[C@H](C)N.S | +86 ± 3 | 302 ± 3
CC(=O)N(SS)C(N)S | CC(=O)N(C=N)SS.S | +60 ± 3 | 146 ± 3
NC(S)C1=CC=CC1 | N=CC1=CC=CC1.S | +50 ± 2 | 141 ± 2
O/C=C(\Cl)CSS | O/C=C(\Cl)C=S.S | +74 ± 2 | 287 ± 2
C=CC(=S)C(S)(S)CC | C=CC(=S)C(=S)CC.S | +53 ± 3 | 200 ± 3